Calculated reactions, lowest barriers found (gas phase, electronic energies; reactants and products apart; from a machine-learned potential, ±0.5 kcal/mol)

Reactions of OC=C=C(O)NP

| product | reaction energy (kcal/mol) | barrier (kcal/mol) | kind |
|---|---|---|---|
| O/C=C\[C-](O)[NH+]=P | -7.9 | 22.6 | [1,4] hydrogen shift |
| O=C(/C=C/O)NP | -38.7 | 27.9 | [1,3] hydrogen shift |
| C#CC(=O)NP.O | -4.0 | 29.1 | loss of water |
| C#C/C(O)=N/P.O | 12.4 | 43.7 | loss of water |
| NPC(=C=O)CO | -27.2 | 52.3 |  |

Reactions of CC(O)NC=S.CC(O)P(C)N

| product | reaction energy (kcal/mol) | barrier (kcal/mol) | kind |
|---|---|---|---|
| C[C@H](O)[NH2+][C@@H]([S-])NP(C)[C@H](C)O | 12.8 | 44.8 | addition |